Isomers by computed energy, kcal/mol (gas phase, no zero-point energy; best shapes found; machine-learned potential)

| isomer | energy |
|---|---|
| N=CN(CCF)C(C=O)CO | 0 |
| OCC1CON=CN1CCF | 28 ± 1 |
| OCC1=[N+](CCF)C[N-]OC1 | 89 ± 2 |

| isomer | energy |
|---|---|
| CCC1COCO1 | 0 |
| C1CCOCOC1 | 0 |
| COC1CCOC1 | 8 ± 1 |
| C=CCOCOC | 21 ± 1 |
| COCOC1CC1 | 30 ± 1 |

| isomer | energy |
|---|---|
| CC(=O)COCOCCCl | 0 |
| O=CCCOCOCCCl | 5 ± 1 |
| ClCCOCOCC1CO1 | 26 ± 1 |
| [CH2-]/[O+]=C\COCOCCCl | 71 ± 1 |

| isomer | energy |
|---|---|
| CCC(/C=C/C=O)OC(C)=O | 0 |
| CC/C=C/C(C=O)OC(C)=O | 5 ± 1 |
| CC/C=C/C(=C\O)OC(C)=O | 12 ± 1 |

| isomer | energy |
|---|---|
| CC1CSC=C1C#N | 0 |
| CC(C)=C(C#N)C=S | 15 ± 1 |
| C=C(C)C(C#N)C=S | 25 ± 1 |
| C=CC(C)(C#N)C=S | 26 ± 1 |
| C[C@]12CS[C@H]1[C@H]2C#N | 29 ± 1 |
| C[C@H]1C=[S+][CH-][C@H]1C#N | 42 ± 1 |
| [C]1NCC2CSC=C12 | 42 ± 1 |

| isomer | energy |
|---|---|
| O=C(Br)CC(F)F | 0 |
| O/C(Br)=C\C(F)F | 19 ± 1 |
| O/C(Br)=C/C(F)F | 19 ± 1 |